Computed reactions, easiest found (gas phase, no zero-point energy; reactants and products apart; closed-shell steps only; machine-learned potential)

product, barrier, reaction energy (kcal/mol)

Start: CC(=[NH2+])O[B-](F)(F)F
CC(N)(F)OB(F)F	35.5 ± 0.6	26.5 ± 0.6
CC(=N)O.FB(F)F	51.8 ± 0.6	30.5 ± 0.6
C=C([NH3+])O[B-](F)(F)F	78.4 ± 0.6	31.4 ± 0.6
C.FB(F)F.N=C=O	100.1 ± 0.6	33.4 ± 0.6


Start: C=C/C(C)=C\Cl.C=C1N2CCN12
CC1=CCC2(CC1Cl)N1CCN12	31.4 ± 0.8	-55.2 ± 0.8
C=C[C@]1(C)[C@H](Cl)CC12N1CCN12	41.4 ± 2.2	-28.5 ± 0.8


Start: C/C=C/S/C(CO)=N\C
C=N[C@]1(CO)S[C@@H]1CC	46.4 ± 0.7	-1.6 ± 0.6


Start: NCC1(N)C=CO1
NC/C(N)=C\C=O	4.8 ± 0.5	-26.3 ± 0.5
C#C.NCC(N)=O	52.1 ± 0.5	2.8 ± 0.5


Start: C[C@H]1N=N[C@@H]1O.N/C(O)=C/P
C[C@@H]1[C@@H](O)NN1[C@H](P)C(N)=O	18.7 ± 0.8	-36.0 ± 0.8
C[C@H]1N=N[C@@H]1O[C@@](N)(O)CP	28.8 ± 0.8	-14.4 ± 0.8
CC1=NN([C@@](N)(O)CP)[C@@H]1O	34.9 ± 0.8	-23.6 ± 0.8


Start: C[C@]12N[C@](F)(Cl)[C@@]1(N)O2
CC(/[NH+]=C(/F)Cl)=C(/N)[O-]	17.8 ± 0.6	-2.9 ± 0.7
CC(=O)NC(F)(Cl)[C]N	19.7 ± 0.6	-9.1 ± 0.6
C=C1N[C@](F)(Cl)[C@@]1(N)O	37.1 ± 0.6	-14.7 ± 0.6
C[C@]12N=C(F)[C@@]1(N)O2.Cl	47.0 ± 0.6	28.0 ± 0.6
CC1=N[C@](F)(Cl)[C@@]1(N)O	53.2 ± 0.6	-19.0 ± 0.6
C/C=N/C(F)(Cl)C(N)=O	80.6 ± 0.7	-43.3 ± 0.6


Start: COCC(F)C(=O)SC
COCC(F)C(=S)OC	65.8 ± 0.6	15.2 ± 0.6
CO/C=C/C(=O)SC.F	67.1 ± 0.6	2.4 ± 0.6
COC/C(F)=C(\O)SC	71.7 ± 0.6	19.8 ± 0.6
CS[C@]1(O)COC[C@@H]1F	84.2 ± 0.6	0.9 ± 0.6


Start: CC(=C=O)/C=C/N
CC1=CC(N)C1=O	25.7 ± 0.5	0.6 ± 0.5
C[C@]12C(=O)[C@@H]1[C@@H]2N	51.4 ± 0.5	23.0 ± 0.5
CC(=C=O)/[C-]=C/[NH3+]	68.5 ± 0.5	61.7 ± 0.5
C#CN.CC#CO	92.0 ± 0.5	72.9 ± 0.5